Easiest reactions found, calculated (gas phase, electronic energies; reactants and products apart; from a machine-learned potential)

Start: C=NCSC.Oc1ccccc1
  CSCN1C[C@H]2C=C[C@@H]1C(O)=C2   ΔE = 53 ± 4 kJ/mol, barrier 176 ± 4 kJ/mol  ([4+2] cycloaddition)
  CSC/N=C/[C@@H]1C=C[C@@H](O)C=C1   ΔE = 43 ± 4 kJ/mol, barrier 261 ± 4 kJ/mol  (addition)

Start: C=NC1(Br)CCNC1
  BrC/N=C1\CCNC1   ΔE = 0 ± 2 kJ/mol, barrier 120 ± 3 kJ/mol  ([1,3] shift of a group)
  Br.C=NC1=CNCC1   ΔE = 84 ± 2 kJ/mol, barrier 144 ± 2 kJ/mol  (loss of hydrogen bromide)
  C/N=C1/CNC(Br)C1   ΔE = -28 ± 2 kJ/mol, barrier 260 ± 3 kJ/mol
  BrCNC1=CCNC1   ΔE = 1 ± 2 kJ/mol, barrier 299 ± 2 kJ/mol

Start: BO.C=NCCl
  CN(BO)CCl   ΔE = -243 ± 2 kJ/mol, barrier 84 ± 2 kJ/mol  (addition)
  OBCNCCl   ΔE = -114 ± 2 kJ/mol, barrier 141 ± 2 kJ/mol  (addition)
  OB/C=N/CCl.[H][H]   ΔE = 6 ± 2 kJ/mol, barrier 190 ± 2 kJ/mol

Start: C/N=C(/CCO)CC(P)=C=O
  C[N+]1=C(CCO)CC(P)=C1[O-]   ΔE = -38 ± 3 kJ/mol, barrier 107 ± 3 kJ/mol  (ring closure (ring of 5))
  C/N=C(/CCO)CC(=P)C=O   ΔE = -15 ± 3 kJ/mol, barrier 203 ± 3 kJ/mol  ([1,3] hydrogen shift)
  C/N=C(/CCO)CC1PC1=O   ΔE = 42 ± 3 kJ/mol, barrier 209 ± 3 kJ/mol
  C=N[C@]1(CCO)C[C@@H](P)C1=O   ΔE = 16 ± 3 kJ/mol, barrier 257 ± 3 kJ/mol